Computed reactions and barriers (electronic energies, gas phase; products apart; ±0.5 kcal/mol)

C[C:1]1(F)[CH2:2][O:3][C:4]1=O → C[C:1](F)=[CH2:2].O=[C:4]=[O:3] (retro-[2+2] cycloaddition): broken C1–C4, C2–O3; barrier 44.8 kcal/mol, ΔE -18.6 kcal/mol

C[C:1]1(F)[CH2:2][O:3][C:4]1=O → C[C:1](F)=[C:4]=O.[CH2:2]=[O:3] (retro-[2+2] cycloaddition): broken C1–C2, O3–C4; barrier 64.2 kcal/mol, ΔE +48.8 kcal/mol

C[C:1]1(F)[CH2:2][O:3][C:4]1=O → C[CH:1](F)[CH:2]=[O:3].[O+]#[C-:4] (loss of carbon monoxide): broken C1–C4, C2–H5, O3–C4; formed C1–H5; barrier 73.2 kcal/mol, ΔE +5.5 kcal/mol

C[C:1]1([F:2])C(=O)[O:4][CH2:3]1 → C[C:1]1([CH2:3][F:2])C(=O)[O:4]1 (rearrangement): broken C1–F2, C3–O4; formed C1–O4, F2–C3; barrier 75.9 kcal/mol, ΔE +15.8 kcal/mol

C[C:1]1([F:2])C[O:3][C:4]1=O → C[C:1]1([C:4](=O)[F:2])C[O:3]1 (rearrangement): broken C1–F2, O3–C4; formed C1–O3, F2–C4; barrier 76.1 kcal/mol, ΔE +7.4 kcal/mol

C[C:1]1([F:2])C(=O)O[CH2:3]1 → C[C:1]1=[CH:3]OC1=O.[FH:2] (loss of hydrogen fluoride): broken C1–F2, C3–H4; formed F2–H4; barrier 78.1 kcal/mol, ΔE +24.8 kcal/mol

* * *

[SiH3][C@@:3]1([BH:2][SiH3:1])[O:4][C@H:5]1Cl → Cl[CH:5]=[O:4].[SiH3][C:3]([SiH3:1])=[BH:2] (fragmentation): broken Si1–B2, C3–O4, C3–C5; formed Si1–C3; barrier 30.3 kcal/mol, ΔE -14.4 kcal/mol

[SiH3]B[C@@:1]1([SiH3:2])[C@H](Cl)[O:3]1 → [SiH3]B[C:1](C(Cl)[OH:3])=[SiH2:2] (rearrangement): broken C1–O3, Si2–H4; formed O3–H4; barrier 54.6 kcal/mol, ΔE -12.8 kcal/mol